Reactions found by calculation (gas phase, electronic energies; reactants and products apart; closed-shell steps only; machine-learned potential, ±0.8 kcal/mol)

C=C(OC)[CH:3]=[CH2:4].C[C:2]#C[CH2:1]CBr → C=C(OC)[CH:3]([C:2](C)=C=[CH:1]CBr)[CH3:4] (addition): broken C1–H5; formed C2–C3, H5–C4; barrier 35.9 kcal/mol, ΔE -22.8 kcal/mol

CN(C)[CH:5]=[CH2:4].CS(=O)(=O)[CH2:1][CH2:2][Br:3] → CN(C)[CH:5]([Br:3])[CH3:4].CS(=O)(=O)[CH:1]=[CH2:2] (exchange): broken C1–H6, C2–Br3; formed Br3–C5, H6–C4; barrier 26.1 kcal/mol, ΔE -2.1 kcal/mol

CN(C)[CH:3]=[CH2:2].CS(=O)(=O)C[CH2:1]Br → CN(C)[C@H:3]([C@@H:1](Br)CS(C)(=O)=O)[CH3:2] (addition): broken C1–H4; formed C1–C3, H4–C2; barrier 51.7 kcal/mol, ΔE -19.5 kcal/mol

C=[CH:3][N:4](C)C.C[S:1](=O)(CCBr)=[O:2] → C=[CH:3][O:2][S:1](C)(=O)(CCBr)[N:4](C)C (two become one): broken C3–N4; formed S1–N4, O2–C3; barrier 86.4 kcal/mol, ΔE +66.8 kcal/mol

BrCC[SiH3:1].CN(C)[CH:3]=[CH2:2] → CN(C)[CH:3]([SiH2:1]CCBr)[CH3:2] (addition): broken Si1–H4; formed Si1–C3, H4–C2; barrier 57.1 kcal/mol, ΔE -22.4 kcal/mol

C[N:3](C)C=[CH2:2].[SiH3]C[CH2:1]Br → C[NH+:3](C)[CH-][CH2:2][CH:1](Br)C[SiH3] (addition): broken C1–H4; formed C1–C2, H4–N3; barrier 68.5 kcal/mol, ΔE +34.3 kcal/mol

BrC[CH2:1][SiH3:2].C=[CH:3][N:4](C)C → C=[CH:3][CH2:1]CBr.C[N:4](C)[SiH3:2] (exchange): broken C1–Si2, C3–N4; formed C1–C3, Si2–N4; barrier 71.1 kcal/mol, ΔE -9.9 kcal/mol

CN(C)[CH:5]=[CH2:4].Cl[CH2:1][CH2:2][Br:3] → CN(C)[CH:5]([Br:3])[CH3:4].Cl[CH:1]=[CH2:2] (exchange): broken C1–H6, C2–Br3; formed Br3–C5, H6–C4; barrier 44.2 kcal/mol, ΔE -2.7 kcal/mol

CC(Br)S([CH3:1])=[O:2].CN(C)[CH:4]=[CH2:3] → CC(Br)[S+]([CH2-:1])[O:2][CH:4](N(C)C)[CH3:3] (addition): broken C1–H5; formed O2–C4, H5–C3; barrier 39.2 kcal/mol, ΔE +13.3 kcal/mol

CC(Br)[S:1](=O)[CH3:2].CN(C)[CH:4]=[CH2:3] → CC(Br)[S:1](=O)[CH2:3][CH:4](N(C)C)[CH3:2] (two become one): broken S1–C2; formed S1–C3, C2–C4; barrier 63.7 kcal/mol, ΔE -18.3 kcal/mol

CN(C)[CH:3]=[CH2:2].C[CH:1](Br)C1CCC1 → CN(C)[C@H:3]([C@@:1](C)(Br)C1CCC1)[CH3:2] (addition): broken C1–H4; formed C1–C3, H4–C2; barrier 69.3 kcal/mol, ΔE -16.4 kcal/mol

CC(C)[CH:1](C)Br.CN(C)[CH:3]=[CH2:2] → CC(C)[C@@:1](C)(Br)[C@@H:3](N(C)C)[CH3:2] (addition): broken C1–H4; formed C1–C3, H4–C2; barrier 62.4 kcal/mol, ΔE -15.4 kcal/mol

CC(Br)C(C)[CH3:1].CN(C)[CH:3]=[CH2:2] → C[C@H](Br)[C@@H](C)[CH2:1][C@H:3](N(C)C)[CH3:2] (addition): broken C1–H4; formed C1–C3, H4–C2; barrier 82.9 kcal/mol, ΔE -18.5 kcal/mol

CC(Br)[CH:1](C)C.CN(C)[CH:3]=[CH2:2] → CC(Br)[C:1](C)(C)[CH2:2][CH2:3]N(C)C (addition): broken C1–H4; formed C1–C2, H4–C3; barrier 89.9 kcal/mol, ΔE -17.0 kcal/mol

CC(Br)C(C)[CH3:1].CN(C)[CH:3]=[CH2:2] → C[C@@H](Br)[C@H](C)[CH2:1][CH2:2][CH2:3]N(C)C (addition): broken C1–H4; formed C1–C2, H4–C3; barrier 100.8 kcal/mol, ΔE -17.7 kcal/mol

BrC[CH2:1]c1occ[cH:2]1.CN(C)[CH:4]=[CH2:3] → CN(C)[C@H:4]([C@@H:2]1C=CO/C1=[CH:1]\CBr)[CH3:3] (addition): broken C1–H5; formed C2–C4, H5–C3; barrier 33.1 kcal/mol, ΔE -4.2 kcal/mol

BrCC[c:1]1cc[cH:2]o1.C=[CH:3]N(C)C → C=[C:3](N(C)C)[C@@H:2]1C=C[C@@H:1](CCBr)O1 (addition): broken C3–H4; formed C1–H4, C2–C3; barrier 58.9 kcal/mol, ΔE -1.8 kcal/mol

CN(C)[CH:4]=[CH2:3].C[CH:1](Br)C=[CH2:2] → CN(C)[CH:4]([CH2:2]/C=[C:1](\C)Br)[CH3:3] (addition): broken C1–H5; formed C2–C4, H5–C3; barrier 36.7 kcal/mol, ΔE -19.0 kcal/mol

C=CN(C)[CH3:3].CC(Br)[CH:1]=[CH2:2] → C=CN(C)[CH2:3][CH2:2][CH2:1]C(C)Br (addition): broken C3–H4; formed C1–H4, C2–C3; barrier 84.2 kcal/mol, ΔE -25.5 kcal/mol

C=[CH:3]N(C)C.CC(Br)[CH:1]=[CH2:2] → C=[C:3](N(C)C)[CH2:2][CH2:1]C(C)Br (addition): broken C3–H4; formed C1–H4, C2–C3; barrier 95.7 kcal/mol, ΔE -26.3 kcal/mol

BrCC[CH2:1][Cl:2].CN(C)[CH:4]=[CH2:3] → CN(C)[CH:4]([Cl:2])[CH2:3][CH2:1]CCBr (two become one): broken C1–Cl2; formed C1–C3, Cl2–C4; barrier 57.7 kcal/mol, ΔE -25.1 kcal/mol

CN(C)[CH:3]=[CH2:2].Cl[CH2:1]CCBr → CN(C)[C@@H:3]([C@@H:1](Cl)CCBr)[CH3:2] (addition): broken C1–H4; formed C1–C3, H4–C2; barrier 65.2 kcal/mol, ΔE -16.5 kcal/mol

CN(C)[CH:3]=[CH2:2].ClCC[CH2:1]Br → CN(C)[CH2:3][CH2:2][CH:1](Br)CCCl (addition): broken C1–H4; formed C1–C2, H4–C3; barrier 91.1 kcal/mol, ΔE -20.7 kcal/mol

CN(C)[CH:3]=[CH2:2].Cl[CH2:1]CCBr → CN(C)[CH2:3][CH2:2][CH:1](Cl)CCBr (addition): broken C1–H4; formed C1–C2, H4–C3; barrier 93.9 kcal/mol, ΔE -20.6 kcal/mol

BrC[CH2:1]C#[N:2].CN(C)[CH:4]=[CH2:3] → CN(C)[CH:4]([N:2]=C=[CH:1]CBr)[CH3:3] (addition): broken C1–H5; formed N2–C4, H5–C3; barrier 29.5 kcal/mol, ΔE +4.7 kcal/mol

BrC[CH2:1]C#[N:2].CN(C)[CH:4]=[CH2:3] → CN(C)[CH2:4][CH2:3][N:2]=C=[CH:1]CBr (addition): broken C1–H5; formed N2–C3, H5–C4; barrier 52.5 kcal/mol, ΔE +10.0 kcal/mol

BrCC[OH:1].C[C:2](=O)[OH:3] → C[C:2](=O)[O:1]CCBr.[OH2:3] (exchange): broken O1–H4, C2–O3; formed O1–C2, H4–O3; barrier 42.5 kcal/mol, ΔE -1.7 kcal/mol

C[C:3](O)=[O:4].OC[CH2:1][Br:2] → C[C:3](O)([Br:2])[O:4][CH2:1]CO (two become one): broken C1–Br2; formed C1–O4, Br2–C3; barrier 61.5 kcal/mol, ΔE +10.1 kcal/mol

C[C:2](O)=[O:3].OC[CH2:1]Br → C[C:2](O)([CH:1](Br)CO)[OH:3] (addition): broken C1–H4; formed C1–C2, H4–O3; barrier 80.3 kcal/mol, ΔE +2.9 kcal/mol

BrCC[OH:1].O=[C:3](O)[CH3:2] → O=[C:3](O)[O:1]CCBr.[CH4:2] (exchange): broken O1–H4, C2–C3; formed O1–C3, H4–C2; barrier 82.0 kcal/mol, ΔE -5.3 kcal/mol